Calculated reactions, lowest barriers found (electronic energies, gas phase; products apart; closed-shell steps only; machine-learned potential)

Reactions of C=C(Cl)C(=S)S/C(N)=C/CC

| product | barrier (kcal/mol) | reaction energy (kcal/mol) | kind |
|---|---|---|---|
| CCC1CC(Cl)=C([S-])SC1=[NH2+] | 28 ± 1 | -1 ± 1 | ring closure (ring of 6) |
| CCC(CC(Cl)=C=S)C(N)=S | 29 ± 1 | -7 ± 1 | [3,3] sigmatropic shift |
| CC[C@H]1C(=N)SC(=S)[C@]1(C)Cl | 43 ± 1 | -29 ± 1 |  |

Reactions of CNC/C(C)=C(\F)CF

| product | barrier (kcal/mol) | reaction energy (kcal/mol) | kind |
|---|---|---|---|
| C=C(F)C(=C)CNC.F | 63 ± 1 | 8 ± 1 | loss of hydrogen fluoride |
| C=C(C)/C(F)=C/F.CN | 71 ± 1 | 17 ± 1 | loss of methylamine |
| C=C(F)/C(C)=C/NC.F | 71 ± 1 | 0 ± 1 | loss of hydrogen fluoride |
| CNCC(C)=C=CF.F | 75 ± 1 | 27 ± 1 | loss of hydrogen fluoride |

Reactions of CC[C@]1(COC)O[C@H]1N

| product | barrier (kcal/mol) | reaction energy (kcal/mol) | kind |
|---|---|---|---|
| CCC(O)(C=N)COC | 37 ± 1 | -14 ± 1 |  |
| CCC(N)C(=O)COC | 46 ± 1 | -17 ± 1 |  |
| CCC(O)([C]N)COC | 53 ± 1 | 18 ± 1 |  |
| CCC(N)(C=O)COC | 57 ± 1 | -16 ± 1 |  |
| CCC(COC)C(N)=O | 58 ± 2 | -38 ± 1 |  |
| CC/C(=C\OC)C(N)O | 60 ± 1 | -11 ± 1 |  |
| C/C=C(\COC)C(N)O | 62 ± 1 | -9 ± 1 |  |

Reactions of N=CP1NC1=O

| product | barrier (kcal/mol) | reaction energy (kcal/mol) | kind |
|---|---|---|---|
| N/C=P\N=C=O | 26 ± 1 | -40 ± 1 |  |
| N=C[P-]NC#[O+] | 26 ± 2 | 24 ± 2 | ring opening |
| N=CPN=C=O | 35 ± 1 | -29 ± 1 |  |
| N=CP1OC1=N | 41 ± 2 | 4 ± 1 | [1,3] shift of a group |
| C#N.[O-]C1=[PH]=[NH+]1 | 45 ± 1 | 12 ± 1 | loss of hydrogen cyanide |

Reactions of C=CC1(OC)CCS1

| product | barrier (kcal/mol) | reaction energy (kcal/mol) | kind |
|---|---|---|---|
| COC1=CCSCC1 | 37 ± 2 | -19 ± 1 | [1,3] shift of a group |
| C/C=C(\CC=S)OC | 44 ± 1 | -1 ± 1 |  |
| C/C=C1\CCS1.C=O | 49 ± 1 | 11 ± 1 | loss of formaldehyde |
| C=CC1=CCS1.CO | 66 ± 1 | 17 ± 1 | loss of methanol |

Reactions of N#CSC(F)(C=O)CO

| product | barrier (kcal/mol) | reaction energy (kcal/mol) | kind |
|---|---|---|---|
| C=O.N#CS/C(F)=C\O | 45 ± 1 | 33 ± 1 | loss of formaldehyde |
| N=C=S.O=C/C(F)=C\O | 46 ± 1 | 4 ± 1 |  |
| N=C1OCC(F)(C=O)S1 | 62 ± 1 | -9 ± 1 |  |
| O=C1N[C]SC1(F)CO | 70 ± 1 | 8 ± 1 |  |
| N=C=S.O=C=C(F)CO | 71 ± 1 | 27 ± 1 |  |